Computed activation energies (electronic energies, gas phase; relative to separate molecules; machine-learned potential)

reaction, barrier (kcal/mol)
CC(N)C(=S)S.COC1C=N1>>CO[C@@H]1N[C@H]1S/C(S)=C(\C)N,16.0 ± 0.8
O/N=C\CC(O)O>>O.O=CC/C=N\O,49.4 ± 0.5
O/N=C\CC(O)O>>C=C[N-][OH2+].O=CO,56.7 ± 0.5
O/N=C\CC(O)O>>C/C=N\O.O=CO,72.7 ± 0.5
O/N=C\CC(O)O>>ON[C@@H]1C[C@@H](O)O1,75.0 ± 0.5
O/N=C\CC(O)O>>[NH+]#CCC(O)O.[OH-],78.6 ± 0.5
O/N=C\CC(O)O>>N=C(O)CC(O)O,90.9 ± 0.5
C=C(O)[C-]1C2O[S+]12.NOC(=O)CO>>C/C([O-])=C1/C2O[S+]12.NOC(=O)CO,24.7 ± 1.0
C=C(O)[C-]1C2O[S+]12.NOC(=O)CO>>NC/C([O-])=C1/C2O[S+]12.O=C(O)CO,25.9 ± 0.9
C=C(O)[C-]1C2O[S+]12.NOC(=O)CO>>C=C(O)C1(OCC(=O)ON)COS1,52.5 ± 0.9
C=C(O)[C-]1C2O[S+]12.NOC(=O)CO>>O=C(CO)ONCC(O)[C-]1C2O[S+]12,84.3 ± 1.0
C[C@@H]1O[C@]1(N)C#N>>CC(O)C(=N)C#N,37.7 ± 0.6
C[C@@H]1O[C@]1(N)C#N>>C=COC(N)=C=N,66.2 ± 0.5
C[C@@H]1O[C@]1(N)C#N>>C[C]OC(N)C#N,82.4 ± 0.5
C[C@@H]1O[C@]1(N)C#N>>C#N.CC1OC1=N,97.8 ± 2.1
C/C(O)=C(\O)N(C)O>>C/N=C(\O)C(C)=O.O,22.1 ± 0.6
C/C(O)=C(\O)N(C)O>>C/N=C(/O)C(C)=O.O,24.6 ± 0.6
CC1(N)CCN1Br>>C=C(C)N.C=NBr,38.8 ± 0.5
CC1(N)CCN1Br>>C=C(N)CCNBr,47.1 ± 0.5
CC1(N)CCN1Br>>Br.CC1(N)CC=N1,51.2 ± 2.1
CC1(N)CCN1Br>>CC(=N)CCNBr,51.3 ± 0.5
CC1(N)CCN1Br>>C[N+]1=C(N)CC1.[Br-],54.5 ± 0.5
CC1(N)CCN1Br>>CC1(N)CN1CBr,58.7 ± 0.6
CC1(N)CCN1Br>>CCN(Br)C(C)=N,87.8 ± 0.5
CC1(N)CCN1Br>>C.N=C1CCN1Br,96.9 ± 0.5
CO[C@@H]1OCS[C@]1(C)N>>C=C(N)C(OC)OCS,49.0 ± 0.6
CO[C@@H]1OCS[C@]1(C)N>>COC(OCS)C(C)=N,49.6 ± 0.6
CO[C@@H]1OCS[C@]1(C)N>>C=O.CO[C@@H]1S[C@]1(C)N,63.1 ± 0.6
CO[C@@H]1OCS[C@]1(C)N>>C=C1SCOC1OC.N,75.3 ± 0.6
CO[C@@H]1OCS[C@]1(C)N>>CO[C-]1OCSC1(C)[NH3+],82.4 ± 0.6
CO[C@@H]1OCS[C@]1(C)N>>CO[C@@]1(N)OCS[C@@H]1C,117.2 ± 0.6
C=C(CC)N1C2N=S21.CNCCN=N>>C=C(CC)N1SNC1N/N=C/CNC,32.6 ± 1.0